Easiest reactions found, calculated (gas phase, no zero-point energy; products apart; from a machine-learned potential)

reactant: C[C@@]12CO[C@@H](C1=O)C2=S
product: CC12COC=C1SC2=O
reaction energy: -19.6 ± 0.6 kcal/mol
barrier: 17.9 ± 0.7 kcal/mol

reactant: C[C@@]12CO[C@@H](C1=O)C2=S
product: CC(=C=S)COC=C=O
reaction energy: 13.3 ± 0.6 kcal/mol
barrier: 27.4 ± 0.6 kcal/mol

reactant: FC(=S)[C@@H]1C[C@H]1O[SiH3]
product: F/C(S)=C/C=C/O[SiH3]
reaction energy: 0.0 ± 0.6 kcal/mol
barrier: 40.3 ± 0.6 kcal/mol

reactant: FC(=S)[C@@H]1C[C@H]1O[SiH3]
product: FC(CC=C=S)O[SiH3]
reaction energy: -5.2 ± 0.6 kcal/mol
barrier: 47.2 ± 2.1 kcal/mol

reactant: FC(=S)[C@@H]1C[C@H]1O[SiH3]
product: F/C(S)=C1\CC1O[SiH3]
reaction energy: 23.2 ± 0.6 kcal/mol
barrier: 67.9 ± 0.6 kcal/mol

reactant: FC(=S)[C@@H]1C[C@H]1O[SiH3]
product: FCC(C=C=S)O[SiH3]
reaction energy: 4.2 ± 0.6 kcal/mol
barrier: 72.2 ± 2.1 kcal/mol

reactant: FC(=S)[C@@H]1C[C@H]1O[SiH3]
product: CC(/C=[O+]/[SiH2-])C(F)=S
reaction energy: 42.7 ± 2.1 kcal/mol
barrier: 73.6 ± 0.6 kcal/mol

reactant: FC(=S)[C@@H]1C[C@H]1O[SiH3]
product: FC(=S)C1C=C1.O[SiH3]
reaction energy: 38.3 ± 0.6 kcal/mol
barrier: 83.6 ± 0.6 kcal/mol